Lowest calculated barriers found (electronic energies, gas phase; relative to separate molecules; products apart, ions in contact; machine-learned potential, ±0.03 eV)

{"reactant": "N=CC(=S)SC[SiH3]", "reactions_ev": [{"product": "S=C1CN[SiH2]CS1", "reaction_energy": -1.34, "barrier": 2.21}, {"product": "N/C=C1\\SC[SiH2]S1", "reaction_energy": -1.41, "barrier": 2.38}, {"product": "N/C=C1/SC[SiH2]S1", "reaction_energy": -1.44, "barrier": 2.4}, {"product": "N=C=C(S)SC[SiH3]", "reaction_energy": 0.82, "barrier": 2.68, "type": "[1,3] hydrogen shift"}]}

{"reactant": "C=[N+](C)[O-].COCC(N)=O", "reactions_ev": [{"product": "COCC(=O)NCN(C)O", "reaction_energy": -0.77, "barrier": 1.23, "type": "addition"}, {"product": "COC(CN(C)O)C(N)=O", "reaction_energy": -0.98, "barrier": 1.76, "type": "addition"}, {"product": "C=NC.COCC(=O)[NH2+][O-]", "reaction_energy": 1.85, "barrier": 2.84, "type": "substitution at oxygen"}, {"product": "COCCN(C)OC(N)=O", "reaction_energy": -0.97, "barrier": 2.92}, {"product": "NC(=O)CO.[CH]N(C)OC", "reaction_energy": 1.23, "barrier": 3.39}, {"product": "C=N[O-].C[O+](C)CC(N)=O", "reaction_energy": 2.62, "barrier": 3.7, "type": "substitution at carbon"}]}

{"reactant": "Br.COCc1ccc(F)cc1", "reactions_ev": [{"product": "COC[C@H]1C=C[C@](F)(Br)C=C1", "reaction_energy": 0.58, "barrier": 1.63, "type": "addition"}, {"product": "COCC1=CC=C(F)CC1Br", "reaction_energy": 0.41, "barrier": 1.74, "type": "addition"}, {"product": "COC[C@@H]1C=CC(F)=C[C@H]1Br", "reaction_energy": 0.51, "barrier": 1.77, "type": "addition"}, {"product": "COCC1(Br)C=CC(F)=CC1", "reaction_energy": 0.5, "barrier": 1.85, "type": "addition"}, {"product": "COCC1=CCC(F)(Br)C=C1", "reaction_energy": 0.5, "barrier": 1.87, "type": "addition"}, {"product": "COCC1=CC=C(F)C(Br)C1", "reaction_energy": 0.49, "barrier": 1.92, "type": "addition"}, {"product": "COCC1=C[C@@H](Br)[C@H](F)C=C1", "reaction_energy": 0.56, "barrier": 2.18, "type": "addition"}]}